Computed reactions and their energies (gas phase, electronic energies; products apart; closed-shell steps only; from a machine-learned potential)

reactant: CC[C@@:2](C)(C#[CH:1])[C@H:3](C)[OH:4]
product: CC[C:2](C)=C=[CH2:1].C[CH:3]=[O:4]
bonds: broken C2–C3, O4–H5; formed C1–H5
reaction energy: 52 ± 2 kJ/mol

reactant: C#C[C@](C)(CC)[C@H:1]([CH3:2])[OH:3]
product: C#CC(C)(CC)[CH:1]=[CH2:2].[OH2:3]
bonds: broken C1–O3, C2–H4; formed O3–H4
reaction energy: 68 ± 2 kJ/mol

reactant: CC[C@]([C@H](C)O)([C:2]#[CH:1])[CH3:3]
product: CC[C@]1([C@H](C)O)[C:2](=[CH2:1])[CH2:3]1
bonds: broken C3–H4; formed C1–H4, C2–C3
reaction energy: 18 ± 2 kJ/mol

---

reactant: C=N[C@H](C)[C@:1]([SiH2]S)([SH:2])[O:3]CC
product: C=NC(C)[C:1]([SiH2]S)=[S:2].CC[OH:3]
bonds: broken C1–O3, S2–H4; formed O3–H4
reaction energy: 62 ± 3 kJ/mol

reactant: CCO[C@:3]([SiH2]S)([C@@H:2](C)N=[CH2:1])[SH:4]
product: C/[CH:2]=N/[CH3:1].CCO[C:3]([SiH2]S)=[S:4]
bonds: broken C2–C3, S4–H5; formed C1–H5
reaction energy: 23 ± 3 kJ/mol

reactant: C=N[C@H](C)[C@@](S)([SiH2]S)[O:1][CH2:2][CH3:3]
product: C=N[C@H](C)[C@@](S)([SiH2]S)[OH:1].[CH2:2]=[CH2:3]
bonds: broken O1–C2, C3–H4; formed O1–H4
reaction energy: 73 ± 3 kJ/mol

reactant: C=N[C@H](C)[C@@:1](OCC)([SH:2])[SiH2:3]S
product: C=NC(C)[C:1](OCC)=[S:2].S[SiH3:3]
bonds: broken C1–Si3, S2–H4; formed Si3–H4
reaction energy: 58 ± 3 kJ/mol

reactant: CCO[C@]([SiH2]S)([C@@H](C)[N:2]=[CH2:1])[SH:3]
product: CCO[C@]1([SiH2]S)[C@@H](C)[N:2]([CH3:1])[S:3]1
bonds: broken S3–H4; formed C1–H4, N2–S3
reaction energy: 49 ± 3 kJ/mol

---

reactant: CC[C:1](=[NH:2])[S:3]C(C)(C)[NH2:4]
product: CC(C)([S-:3])[NH3+:4].CC[C:1]#[N:2]
bonds: broken C1–S3, N2–H5; formed N4–H5
reaction energy: 126 ± 3 kJ/mol

reactant: CCC(=[NH:1])[S:2][C:3](C)(C)[NH2:4]
product: CCC([NH2:1])=[S:2].C[C:3](C)=[NH:4]
bonds: broken S2–C3, N4–H5; formed N1–H5
reaction energy: 29 ± 3 kJ/mol

reactant: CCC(=N)[S:1][C:2](C)(C)[NH2:3]
product: CCC(=N)[SH:1].C[C:2](C)=[NH:3]
bonds: broken S1–C2, N3–H4; formed S1–H4
reaction energy: 73 ± 3 kJ/mol

reactant: CC(C)(N)SC([CH2:1]C)=[NH:2]
product: CC(C)(N)S/C(=[CH:1]\C)[NH2:2]
bonds: broken C1–H3; formed N2–H3
reaction energy: 25 ± 3 kJ/mol

reactant: CC(C)(N)[S:3][C:2](=N)[CH2:1]C
product: CC(C)(N)[SH:3].C[CH:1]=[C:2]=N
bonds: broken C1–H4, C2–S3; formed S3–H4
reaction energy: 146 ± 3 kJ/mol

---

reactant: CC[C@@:1](CO)([CH3:2])[O:3][Si@@H](O)S
product: CC[C:1](CO)=[CH2:2].O[SiH](S)[OH:3]
bonds: broken C1–O3, C2–H4; formed O3–H4
reaction energy: 73 ± 3 kJ/mol

reactant: CC[C@:1](C)([CH2:2]O)[O:3][Si@@H](O)S
product: CC/[C:1](C)=[CH:2]/O.O[SiH](S)[OH:3]
bonds: broken C1–O3, C2–H4; formed O3–H4
reaction energy: 55 ± 3 kJ/mol

reactant: C[CH2:1][C@:2](C)(CO)[O:3][Si@@H](O)S
product: C/[CH:1]=[C:2](/C)CO.O[SiH](S)[OH:3]
bonds: broken C1–H4, C2–O3; formed O3–H4
reaction energy: 70 ± 3 kJ/mol

reactant: C[C@](CO)(C[CH3:1])O[Si@@H:2](O)S
product: C[C@]1(CO)C[CH2:1][Si@:2](O)(S)O1.[H:3][H:4]
bonds: broken C1–H3, Si2–H4; formed C1–Si2, H3–H4
reaction energy: 42 ± 3 kJ/mol

reactant: CC[C@@:1](C)(O[Si@@H](O)S)[CH2:2][OH:3]
product: CC[C@@H:1](C)O[Si@@H](O)S.[CH2:2]=[O:3]
bonds: broken C1–C2, O3–H4; formed C1–H4
reaction energy: 87 ± 3 kJ/mol